Calculated relative energies of isomers, kJ/mol (electronic energies, gas phase; best shapes found)

CC(C)(C)CS(N)(=O)=O  0
CC(C)(C)CS(=N)(=O)O  103 ± 3
CC(C)(C)C=S(N)(=O)O  206 ± 3

---

C=C(C=O)O/C(C=S)=N/C  0
C=N/C(=C\S)OC(=C)C=O  6 ± 3
CN1CC(C=O)=[O+]/C1=C/[S-]  30 ± 9
C=C1OC(=C=S)N(C)C1O  34 ± 3

---

CCC1=CCC=C1  0
CCC1=CC=CC1  1 ± 1
C/C=C1\C=CCC1  5 ± 1
CCC1C=CC=C1  12 ± 1

---

N=C(Br)C=S  0
N=C=CSBr  21 ± 1
N=C1SC1Br  24 ± 1
S=C/C=N\Br  78 ± 1
SC1N=C1Br  105 ± 1